Loss of carbon monoxide, calculated barrier and reaction energy (gas phase, electronic energies; products apart; closed-shell steps only; ±0.6 kcal/mol)

(barrier, reaction energy; kcal/mol)
C[Si@H]1C(=O)[C@@H](Br)OC1=S → C[Si@@H]1C(=S)O[C@@H]1Br.[C-]#[O+]: 40.1, 9.3
O=C(Cl)C(=O)OC1=CC1 → O=C(Cl)OC1=CC1.[C-]#[O+]: 43.9, -0.2
CSC(C)(C=C=O)CCO → CSC1(C)CCOC1.[C-]#[O+]: 63.9, -8.5
CN1CC1(Br)C(=O)Cl → C/N=C(/Br)CCl.[C-]#[O+]: 59.6, -8.2